Isomers by computed energy, kJ/mol (gas phase, no zero-point energy; best shapes found; from a machine-learned potential, ±2 kJ/mol)

C=C1CC(C)=[O+]C1C(C)=O < C=C1OC2(CC2)CC(C)=[O+]1 < CC(=O)/[O+]=C(/C)CC1=CC1
0, 122, 203

---

CN(N)C(=O)CNOC=O < CN(N)C(=O)ONCC=O < CN(N)C1ONCC(=O)O1
0, 33, 45